Computed reactions and barriers (electronic energies, gas phase; products apart; from a machine-learned potential)

reactant: C/C(=C/C=[S:2])C(O)=[CH2:1]
product: CC1=C(O)[CH2:1][S:2]C=C1
bonds: formed C1–S2
reaction energy: -17 ± 1 kcal/mol
barrier: 15 ± 1 kcal/mol

reactant: C/C(C(O)=[CH2:1])=[CH:2]/[CH:3]=[S:4]
product: CC1=C(O)[CH2:1][C@H:3]2[C@@H:2]1[S:4]2
bonds: formed C1–C3, C2–S4
reaction energy: -16 ± 1 kcal/mol
barrier: 27 ± 1 kcal/mol

reactant: C=C(/C(C)=C\[CH:2]=[S:3])[OH:1]
product: C=C1C(C)=C[CH:2]([SH:3])[O:1]1
bonds: broken O1–H4; formed O1–C2, S3–H4
reaction energy: -10 ± 1 kcal/mol
barrier: 32 ± 1 kcal/mol

reactant: C/C(=C/[CH:3]=[S:4])C(=[CH2:1])[OH:2]
product: CC1=C[CH:3]([SH:4])[CH2:1]C1=[O:2]
bonds: broken O2–H5; formed C1–C3, S4–H5
reaction energy: -28 ± 1 kcal/mol
barrier: 33 ± 1 kcal/mol

reactant: C/C(=C/[CH:2]=S)C(O)=[CH2:1]
product: C/C(C=[C:2]=S)=C(\O)[CH3:1]
bonds: broken C2–H3; formed C1–H3
reaction energy: 2 ± 1 kcal/mol
barrier: 35 ± 1 kcal/mol

* * *

reactant: CC/[C:2](Cl)=C(N)/C=[CH:1]/C
product: CC[C@:2]1(Cl)C(N)=C[C@H:1]1C
bonds: formed C1–C2
reaction energy: 4 ± 1 kcal/mol
barrier: 44 ± 1 kcal/mol

reactant: C/C=C/C(=C(\Cl)[CH2:2][CH3:3])[NH2:1]
product: C/C=C/C(C(Cl)=[CH2:2])=[NH:1].[CH4:3]
bonds: broken N1–H4, C2–C3; formed C3–H4
reaction energy: 20 ± 1 kcal/mol
barrier: 72 ± 1 kcal/mol

* * *

reactant: CC[C:3](CF)(N=[O:4])/[N:2]=[CH:1]/C
product: CC/[C:3](CF)=N\[OH:4].C[C:1]#[N:2]
bonds: broken C1–H5, N2–C3; formed O4–H5
reaction energy: -17 ± 1 kcal/mol
barrier: 37 ± 1 kcal/mol

reactant: C/C=N/[C:1](CF)([CH2:2]C)[N:3]=O
product: C/C=N/[C:1](CF)=[CH:2]/C.O=[NH:3]
bonds: broken C1–N3, C2–H4; formed N3–H4
reaction energy: 26 ± 1 kcal/mol
barrier: 46 ± 1 kcal/mol

reactant: C/C=N/[C:1](CF)(N=[O:4])[CH2:2][CH3:3]
product: C/C=N/[C:1](CF)=N/[OH:4].[CH2:2]=[CH2:3]
bonds: broken C1–C2, C3–H5; formed O4–H5
reaction energy: 11 ± 1 kcal/mol
barrier: 50 ± 1 kcal/mol

reactant: C/[CH:1]=N/[C:2](CF)(N=O)[CH2:3][CH3:4]
product: C[CH2:1]/N=[C:2](/CF)N=O.[CH2:3]=[CH2:4]
bonds: broken C2–C3, C4–H5; formed C1–H5
reaction energy: 33 ± 2 kcal/mol
barrier: 59 ± 1 kcal/mol

reactant: C/C=N/[C:1](CC)([CH2:2][F:3])[N:4]=O
product: C/C=N/[C:1](CC)([CH2:2][N:4]=O)[F:3]
bonds: broken C1–N4, C2–F3; formed C1–F3, C2–N4
reaction energy: -7 ± 1 kcal/mol
barrier: 64 ± 2 kcal/mol

reactant: CCC(CF)(N=O)/[N:2]=C/[CH3:1]
product: CCC(CF)(N=O)[NH:2]C=[CH2:1]
bonds: broken C1–H3; formed N2–H3
reaction energy: 6 ± 1 kcal/mol
barrier: 70 ± 1 kcal/mol